Computed barriers for different R in [R]C1=CC(=O)OC1=O with hydrazine (addition) (gas phase, no zero-point energy; relative to separate molecules; lowest routes found; ±0.8 kcal/mol)

R = dimethylphosphino: CP(C)C1=CC(=O)OC1=O.NN → CP(C)C1=CC(=O)OC1(O)NN

barrier, reaction energy (kcal/mol)
methoxymethyl: 26.6, -8.8
chloro: 28.0, -12.7
fluoromethyl: 30.9, -12.2
H: 31.8, -7.9
dihydroxyboryl: 32.4, -9.2
methyl: 32.4, -11.2
dimethylphosphino: 34.9, -10.8